Loss of hydrogen bromide, calculated reaction energy (gas phase, no zero-point energy; products apart; closed-shell steps only; ±0.6 kcal/mol)

(reaction energy; kcal/mol)
- C/C=C(/OC)OC(C)(C)Br → Br.C=C(C)O/C(=C\C)OC: 21
- O=C=C(CO)/N=C\Br → Br.O=C=C1COC=N1: 4
- C=C(/N=C/S)C(O)Br → Br.C=C(C=O)/N=C/S: 14
- CCC(Cl)(C=S)CBr → Br.CC/C(Cl)=C/C=S: 13
- O=C=C(CO)/N=C\Br → Br.[C-]#[N+]C(=C=O)CO: 25
- C=C(CCBr)CC(C)S → Br.C=CC(=C)CC(C)S: 17
- CCC/C(ONC)=C(/S)Br → Br.CCCC(=C=S)ONC: 24
- CCO[Si@H](C)[C@@H](Br)CC → Br.CC/C=[Si](/C)OCC: 43
- C[C@H](Br)[C@@](C)(F)CO → Br.C=CC(C)(F)CO: 22
- C=NC(O)(O)C(C)(Br)CC → Br.C=NC(O)(O)C(=C)CC: 24
- CNC(O)(Br)C(C)=O → Br.CNC(=O)C(C)=O: -2
- C=NC(O)(O)C(C)(Br)CC → Br.C=NC(=O)C(C)(O)CC: 9